Computed reactions and their energies (electronic energies, gas phase; products apart; closed-shell steps only; ±2 kJ/mol)

C[C@@]1(S)C[C@@H](N)C1
→ C=C(C)S.C=CN: energy change 74 kJ/mol
→ CC(=S)CC(C)N: energy change -31 kJ/mol
→ CC1(S)C=CC1.N: energy change 86 kJ/mol
→ CC(C)(S)CC=N: energy change -33 kJ/mol
→ N[C@@H]1C[C@@H](CS)C1: energy change 12 kJ/mol

* * *

C=COC(=C=O)C1(Cl)CC1
→ O=CCOC#CC1(Cl)CC1: energy change 73 kJ/mol
→ O=C=C=C(Cl)CCCC=O: energy change -103 kJ/mol
→ C#C.O=CC(=O)C1(Cl)CC1: energy change 68 kJ/mol
→ C=CO[C@H]1C(=O)[C@@H]2C[C@@]21Cl: energy change -29 kJ/mol

* * *

C=NCC(C)N(O)CC
→ C=NC/C(C)=N/CC.O: energy change -106 kJ/mol
→ C=NCC(C)/N=C\C.O: energy change -97 kJ/mol
→ C=NC/C(C)=N\CC.O: energy change -98 kJ/mol

* * *

C#C/C(=C(/N)Br)C(N)Br
→ C#C/C(=C/Br)C(=N)Br.N: energy change 98 kJ/mol
→ Br.C#CC(=C=N)C(N)Br: energy change 124 kJ/mol
→ C=C=C=C(N)Br.N=CBr: energy change 148 kJ/mol
→ Br.C=C=C(C=N)C(=N)Br: energy change 66 kJ/mol

* * *

NC(O)C1=CNNC1
→ N.O=CC1=CNNC1: energy change 18 kJ/mol
→ N/C=C1\[C]NNC1.O: energy change 134 kJ/mol

* * *

C=C1C(=O)CN=C1C
→ C=C1C([O-])=C[NH+]=C1C: energy change 94 kJ/mol
→ C=C1NCC(=O)C1=C: energy change 39 kJ/mol
→ C=C=C(C)/N=C\C=O: energy change 192 kJ/mol
→ C=C1C(O)=CN=C1C: energy change 50 kJ/mol
→ CC1=C(C)C(=O)C=N1: energy change 21 kJ/mol
→ C=C1C(=C)C2(O)CN12: energy change 233 kJ/mol